Calculated reaction energies (electronic energies, gas phase; products apart; ±2 kJ/mol)

reaction, reaction energy (kJ/mol)
B/C(C)=C\NC(=O)Cl>>B/C(C)=C\N=C=O.Cl  75
B/C(C)=C\NC(=O)Cl>>BC(C)/C=N/C(=O)Cl  65